Computed reactions, easiest found (gas phase, no zero-point energy; reactants and products apart; ±3 kJ/mol)

reaction, reaction energy, barrier (kJ/mol)
Br.CSC(=O)CN(C)C>>CSC(O)(Br)CN(C)C,-1,95
Br.CSC(=O)CN(C)C>>CN(C)CC(=O)Br.CS,+25,102
CCCC(=O)SC.Cl>>CCCC(=O)Cl.CS,+30,116
CCCC(=O)SC.Cl>>CCC.CSC(=O)Cl,+20,274
CCC(=O)SC.Cl>>CCC(O)(Cl)SC,+10,97
CCC(=O)SC.Cl>>CCC(=O)Cl.CS,+29,108
CSC(=O)COC(F)(F)F.Cl>>CSC(O)(Cl)COC(F)(F)F,+14,106
CSC(=O)COC(F)(F)F.Cl>>CS.O=C(Cl)COC(F)(F)F,+39,121
CSC(=O)COC(F)(F)F.Cl>>COC(F)(F)F.CSC(=O)Cl,+6,293
CSC(=O)CCC(C)=O.Cl>>CSC(=O)CCC(C)(O)Cl,-42,106
CSC(=O)CCC(C)=O.Cl>>CC(=O)CCC(=O)Cl.CS,+32,110
CSC(=O)CCC(C)=O.Cl>>CC(=O)Cl.CCC(=O)SC,+4,232
CSC(=O)CCC(C)=O.Cl>>C.CSC(=O)CCC(=O)Cl,-6,246
CSC(=O)Cc1ccco1.Cl>>CSC(=O)CC1=CC(Cl)CO1,-7,119
CSC(=O)Cc1ccco1.Cl>>CS.O=C(Cl)Cc1ccco1,+37,120
CSC(=O)Cc1ccco1.Cl>>CSC(=O)C[C@H]1C=C[C@H](Cl)O1,-3,143
CSC(=O)Cc1ccco1.Cl>>CSC(=O)C[C@H]1OC=C[C@@H]1Cl,-2,148
CSC(=O)Cc1ccco1.Cl>>CSC(=O)CC1=CCC(Cl)O1,-10,154
CSC(=O)Cc1ccco1.Cl>>CS[C]O.ClCc1ccco1,+237,349